Loss of carbon dioxide, calculated reaction energy (gas phase, no zero-point energy; products apart; closed-shell steps only)

(reaction energy; kJ/mol)
- O=C(O)C/C=N/C(=O)CCl → C=CNC(=O)CCl.O=C=O: -64 ± 3
- COP(=O)(OC)c1ccc(C(=O)O)cc1 → COP(=O)(OC)c1ccccc1.O=C=O: -13 ± 4
- CCC#COC(=O)OC(=O)Cl → CCC(=C=O)C(=O)Cl.O=C=O: -246 ± 3
- C=NC(=O)CC(=O)O → C=NC(=C)O.O=C=O: 31 ± 2
- O=C(O)c1ccc(-c2ccncc2)cc1 → O=C=O.c1ccc(-c2ccncc2)cc1: -10 ± 4
- C#Cc1cccc(CC(=O)O)c1 → C#Cc1cccc(C)c1.O=C=O: -27 ± 2